Computed reactant, transition state and product (gas phase, electronic energies; machine-learned potential, ±0.5 kcal/mol)

C=NC(C)(C)[SiH2]C(C)=S → C=C1[SiH2]C(C)(C)NCS1

22
reactant, positions in Å
C -0.30 0.38 -2.11
N 0.39 -0.32 -1.29
C 0.96 0.30 -0.10
C 2.42 -0.13 -0.03
C 0.85 1.82 -0.01
Si 0.03 -0.55 1.33
C -1.82 -0.46 0.98
C -2.51 -1.63 0.35
S -2.59 0.94 1.30
H -0.72 -0.12 -2.97
H -0.49 1.45 -1.99
H 2.98 0.36 -0.83
H 2.52 -1.20 -0.15
H 2.87 0.16 0.92
H 1.34 2.28 -0.87
H 1.36 2.17 0.89
H -0.18 2.17 0.04
H 0.33 0.13 2.60
H 0.45 -1.97 1.39
H -1.98 -1.91 -0.57
H -3.55 -1.41 0.13
H -2.45 -2.49 1.01

22
transition state, 28.7 kcal/mol above the reactant
C -1.01 0.89 -1.51
N -0.20 -0.05 -1.14
C 0.75 0.20 -0.05
C 1.92 -0.76 -0.26
C 1.25 1.64 -0.01
Si -0.14 -0.20 1.65
C -1.82 -0.55 0.96
C -1.84 -1.68 0.13
S -2.69 0.84 0.61
H -1.77 0.65 -2.24
H -0.86 1.92 -1.23
H 2.45 -0.52 -1.18
H 1.57 -1.79 -0.32
H 2.63 -0.70 0.57
H 1.67 1.93 -0.98
H 2.04 1.73 0.74
H 0.47 2.35 0.27
H -0.08 0.96 2.56
H 0.54 -1.37 2.24
H -0.92 -1.07 -0.75
H -2.71 -1.84 -0.52
H -1.32 -2.58 0.45

22
product, -10.7 kcal/mol relative to the reactant
C -1.14 0.80 -1.47
N 0.08 0.08 -1.37
C 0.90 0.25 -0.15
C 2.23 -0.44 -0.41
C 1.14 1.74 0.08
Si 0.00 -0.57 1.32
C -1.77 -0.75 0.78
C -2.59 -1.76 1.10
S -2.37 0.68 -0.06
H -1.67 0.46 -2.36
H -0.95 1.87 -1.56
H 2.75 0.05 -1.24
H 2.09 -1.49 -0.67
H 2.87 -0.40 0.47
H 1.56 2.19 -0.82
H 1.84 1.88 0.90
H 0.23 2.28 0.35
H 0.08 0.26 2.55
H 0.59 -1.90 1.60
H -0.08 -0.91 -1.53
H -3.63 -1.76 0.78
H -2.24 -2.59 1.70

Changing bonds at start, saddle and product (Å; atoms numbered as listed): C8–H20 1.09, 1.41, 3.73; C1–S9 4.14, 2.72, 1.88; N2–H20 2.94, 1.30, 1.01


S=C=C=CCl → C#CC(=S)Cl ([1,3] shift of a group)

6
reactant, positions in Å
S -2.75 -1.03 -0.95
C -1.33 -0.56 -0.47
C -0.18 -0.20 -0.09
C 1.00 0.22 0.32
Cl 1.23 1.76 1.07
H 1.91 -0.35 0.24

6
transition state, 54.1 kcal/mol above the reactant
S -2.53 -0.39 -0.64
C -1.03 -0.36 -0.30
C 0.24 -0.84 -0.18
C 1.24 -0.23 0.23
Cl -0.16 1.83 0.59
H 2.24 0.02 0.53

6
product, 2.4 kcal/mol relative to the reactant
S -2.23 -0.50 -0.61
C -0.97 0.34 -0.06
C 0.35 -0.17 0.06
C 1.47 -0.62 0.16
Cl -1.08 2.00 0.45
H 2.45 -1.02 0.24

Bond lengths, start to saddle to product (Å; atoms in order): C4–Cl5 1.73, 2.51, 3.67; C2–Cl5 3.79, 2.52, 1.74